Substituent effects on [R]C#N with ethanol, computed (gas phase, electronic energies; relative to separate molecules; closed-shell steps only; lowest routes found; ±2 kJ/mol)

R = dimethylamino: CCO.CN(C)C#N → CC/N=C(\O)N(C)C

barrier, kJ/mol
CCO.CS(=O)C#N → CC/N=C(\O)S(C)=O: 264
C#N.CCO → CC/N=C\O: 322
CCO.N#CCO → CC/N=C(\O)CO: 327
CCO.CN(C)C#N → CC/N=C(\O)N(C)C: 328
CCO.N#CCN → CC/N=C(\O)CN: 337